Calculated relative energies of isomers, kcal/mol (electronic energies, gas phase; best shapes found; machine-learned potential)

isomer,energy
CC1C=NC(=O)N1,0.0
CC1NC=NC1=O,2.4 ± 0.5
CC/N=C/N=C=O,14.4 ± 0.5
C=CC(N)N=C=O,17.1 ± 0.5
C[C@@H]1N[C@H]1N=C=O,27.1 ± 0.5
CC(=N)/C=N\C=O,28.8 ± 0.5

isomer,energy
C/C(F)=C1/CSC=N1,0.0
F[C@@H]1C[C@@]12CSC=N2,19.1 ± 0.6
C=C(F)C(=C)/N=C\S,24.2 ± 0.6
[C-]#[N+]/C(CS)=C(\C)F,26.5 ± 0.6
CC1(F)C/C1=N\C=S,46.7 ± 0.6
C/C(F)=C1/C=[S+]C[N-]1,48.0 ± 2.1

isomer,energy
CCCC(=O)SNO,0.0
CC/C=C(\O)SNO,15.6 ± 0.6
CCCC(=S)ONO,29.2 ± 0.6

isomer,energy
NS[C@@]1(CCl)C[C@H](S)S1,0.0
NSC(S)(/C=C/S)CCl,5.2 ± 0.6
NSC(S)(CCl)CC=S,6.1 ± 0.6